Hydrogen shift: 4 computed examples (gas phase, electronic energies; closed-shell steps only; ±0.6 kcal/mol)

(reaction energy; kcal/mol)
Nc1ncccc1B(O)O | N=c1[nH]cccc1B(O)O | +7
CC1SC=CS1 | CC1=[S+][CH-]CS1 | +36
CC(=O)Oc1cccnc1O | CC(=O)Oc1ccc[nH]c1=O | -1
Cc1ccccn1 | C=C1C=CC=CN1 | +22